Computed reactions and their energies (electronic energies, gas phase; reactants and products apart; closed-shell steps only; from a machine-learned potential, ±0.6 kcal/mol)

reactant: CCC(=N)[C@@H](C)[C@H:1]([NH2:2])[F:3]
product: CCC(=N)C(C)[CH:1]=[NH:2].[FH:3]
bonds: broken C1-F3, N2-H4; formed F3-H4
reaction energy: 18 kcal/mol

reactant: CCC(=N)[C@@H:1](C)[C@@H:2](F)[NH2:3]
product: CCC(=N)[CH2:1]C.F[CH:2]=[NH:3]
bonds: broken C1-C2, N3-H4; formed C1-H4
reaction energy: 21 kcal/mol

reactant: C[P:2](C)([CH2:1][NH2:4])=[O:3]
product: C[P:2](C)[OH:3].[CH2:1]=[NH:4]
bonds: broken C1-P2, N4-H5; formed O3-H5
reaction energy: 39 kcal/mol

reactant: C[P:1](C)(C[NH2:3])=[O:2]
product: C[P:1]1(C)([OH:2])C[NH:3]1
bonds: broken N3-H4; formed P1-N3, O2-H4
reaction energy: 43 kcal/mol

reactant: CP(CN)([CH3:1])=[O:2]
product: CP(CN)(=[CH2:1])[OH:2]
bonds: broken C1-H3; formed O2-H3
reaction energy: 36 kcal/mol

reactant: CP(C)([CH2:1]N)=[O:2]
product: CP(C)(=[CH:1]N)[OH:2]
bonds: broken C1-H3; formed O2-H3
reaction energy: 39 kcal/mol

reactant: C[P:2](=O)([CH2:1][NH2:4])[CH3:3]
product: C[P:2](=O)([CH2:1][CH3:3])[NH2:4]
bonds: broken C1-N4, P2-C3; formed C1-C3, P2-N4
reaction energy: -18 kcal/mol

reactant: C[P:2](=O)([CH2:1]N)[CH3:3]
product: C/[P+:2]([O-])=[CH:1]/N.[CH4:3]
bonds: broken C1-H4, P2-C3; formed C3-H4
reaction energy: 41 kcal/mol

reactant: C[C:4](N)=[C:5]=CS.N[CH:1]([OH:2])[S:3]SS
product: C[C:4](N)([S:3]SS)/[CH:5]=C/S.N[CH:1]=[O:2]
bonds: broken C1-S3, O2-H6; formed S3-C4, H6-C5
reaction energy: -35 kcal/mol

reactant: CC[SiH](C)S/[CH:1]=C/[NH2:2]
product: CC[SiH](C)S[CH2:1]C=[NH:2]
bonds: broken N2-H3; formed C1-H3
reaction energy: 0 kcal/mol

reactant: CC[SiH:1](C)S/[CH:2]=[CH:3]/N
product: CC[Si@@:1]1(C)S[C@@H:2]1[CH2:3]N
bonds: broken Si1-H4; formed Si1-C2, C3-H4
reaction energy: -2 kcal/mol

reactant: CC[SiH](C)S/[CH:1]=C/[NH2:2]
product: CC[SiH](C)S/[C-:1]=C/[NH3+:2]
bonds: broken C1-H3; formed N2-H3
reaction energy: 60 kcal/mol

reactant: CC[SiH:1](C)[S:2]/[CH:3]=C/N
product: CC[SiH2:1]C.NC=[C:3]=[S:2]
bonds: broken Si1-S2, C3-H4; formed Si1-H4
reaction energy: 55 kcal/mol

reactant: CS[C:1]#C[C@H:2]1O[C@@H](C)C[CH2:4][O:3]1
product: CS[CH:1]=C=[CH:2]OC(C)C[CH:4]=[O:3]
bonds: broken C2-O3, C4-H5; formed C1-H5
reaction energy: 4 kcal/mol

reactant: CC(N)(F)[CH:2]=[NH:3].N#CC(ON)[OH:1]
product: C[C@](N)(F)[C@@H:2]([O:1][C@@H](C#N)ON)[NH2:3]
bonds: broken O1-H4; formed O1-C2, H4-N3
reaction energy: -18 kcal/mol

reactant: CC(N)(F)C=[NH:3].NOC(O)[C:2]#[N:1]
product: C[C@](N)(F)/C=[N:3]\[C:2]([C@@H](O)ON)=[NH:1]
bonds: broken N3-H4; formed N1-H4, C2-N3
reaction energy: -11 kcal/mol

reactant: CC#CN=[C:3]=[O:4].O=C1S[NH:1]C1=[S:2]
product: CC#C/N=[C:3](\[S:2]C1=[N:1]SC1=O)[OH:4]
bonds: broken N1-H5; formed S2-C3, H5-O4
reaction energy: 0 kcal/mol

reactant: C[C:3]#CN=[C:4]=O.O=C1S[NH:1]C1=[S:2]
product: C[CH:3]=C=N[C:4](=O)[S:2]C1=[N:1]SC1=O
bonds: broken N1-H5; formed S2-C4, H5-C3
reaction energy: -11 kcal/mol

reactant: O=C1SN[C:1]1=[S:2].O=C=N[C:4]#C[CH3:3]
product: O=C=N[C:4](=C=[CH2:3])[S:2][CH:1]1NSC1=O
bonds: broken C3-H5; formed C1-H5, S2-C4
reaction energy: -14 kcal/mol

reactant: CC#CN=[C:2]=[O:3].O=C1S[NH:1]C1=S
product: CC#C/N=[C:2](\[N:1]1SC(=O)C1=S)[OH:3]
bonds: broken N1-H4; formed N1-C2, H4-O3
reaction energy: -7 kcal/mol

reactant: C1CN1CC[CH3:1].NC#[C:2]C#CF
product: N[C][CH:2](C#CF)[CH2:1]CCN1CC1
bonds: broken C1-H3; formed C1-C2, H3-C2
reaction energy: -4 kcal/mol